Isomers, calculated energies in kJ/mol (electronic energies, gas phase; best shapes found; machine-learned potential)

CC(=O)C[Si](C)(C)C < C/C(O)=C/[Si](C)(C)C < C/C(O)=C\[Si](C)(C)C < C=C(O)C[Si](C)(C)C < CC1(O)C[Si](C)(C)C1
0, 45 ± 2, 47 ± 2, 55 ± 2, 81 ± 2

CC1(O)CC=C(C(=O)Br)O1 < CC(=O)C/C=C(\O)C(=O)Br < C[C@@]1(O)C[C@@H]1C(=O)C(=O)Br < C[C@@]12C[C@@H]1C(=O)[C@](O)(Br)O2 < C[C@@]12C[C@@H]1[C@@](O)(C(=O)Br)O2 < CC1(O)C/C1=C(/O)C(=O)Br
0, 2 ± 3, 64 ± 3, 68 ± 3, 138 ± 3, 139 ± 3

C=C/C(C)=C(\O)C=O < C=CC(=C)C(=O)CO < O=C(CO)C1=CCC1
0, 34 ± 1, 61 ± 1

O=C(CC(F)F)CC(F)F < O/C(=C/C(F)F)CC(F)F < O=C(CC(F)F)C(F)CF < C=C(CC(F)F)OC(F)F
0, 45 ± 3, 46 ± 3, 54 ± 3